[1,5] hydrogen shift, calculated reaction energy and barrier (gas phase, no zero-point energy; closed-shell steps only; machine-learned potential)

(reaction energy, barrier; kJ/mol)
CCC(=S)C(C)(N)C#CN | CCC(=S)C(C)([NH3+])C#C[NH-] | 122 ± 3 | 185 ± 3
C/C=C\C(C)=N\CC(C)F | CC/C=C(C)\N=C\C(C)F | 1 ± 3 | 291 ± 9
C=C=C(C)C(=C=O)C(C)C | C#C/C(C)=C(\C=O)C(C)C | 2 ± 2 | 197 ± 2
CP(S)C1=C(Br)ONC=C1 | CP(S)C1=CC=NOC1Br | -67 ± 3 | 173 ± 3
C=c1onc/c1=C\C | C=CC1=CNOC1=C | 59 ± 2 | 419 ± 2
C=C=C=C(N)C(C)(C)Cl | CC#CC(=N)C(C)(C)Cl | -43 ± 3 | 194 ± 3
C/C(N)=C/C#N | CC(=N)C=C=N | 114 ± 2 | 224 ± 2
CC=C=C(C)NC#CC=O | CC=C=C(C)N=C=C=CO | 20 ± 3 | 194 ± 3
N/C(=C\C#CF)CO | N=C(C=C=CF)CO | -50 ± 2 | 158 ± 3
NNC1=NC=C=C1 | N/N=C1/C=CC=N1 | -301 ± 9 | 284 ± 9
O=C(Cl)C1=C(F)CC1 | O/C(Cl)=C1\CC=C1F | 92 ± 2 | 348 ± 2
N#C/C=C(/CO)NO | N=C=C/C(CO)=N/O | 64 ± 2 | 192 ± 2
C/C(N)=C/C#N | C=C(N)C=C=N | 134 ± 2 | 386 ± 2
C=C1COC(C)N=N1 | CC1=NN=C(C)OC1 | -83 ± 2 | 234 ± 3
C=CC(O)(C=O)C(=O)/N=N\C | C=CC(O)(C=O)/C(O)=N/N=C | -51 ± 3 | 146 ± 3